Isomers, calculated energies in kcal/mol (electronic energies, gas phase; best shapes found)

| isomer | energy |
|---|---|
| C=C(S)C(C)(C)Cl | 0.0 |
| CC(C)C(=S)CCl | 0.5 ± 0.5 |
| C/C(S)=C(\C)CCl | 0.5 ± 0.5 |
| CC(C)=C(S)CCl | 0.8 ± 0.5 |

| isomer | energy |
|---|---|
| CC(=P)[SiH2]C(=O)CF | 0.0 |
| C=C(P)[SiH2]C(=O)CF | 3.5 ± 0.6 |
| OC1(CF)CC(=P)[SiH2]1 | 9.8 ± 0.6 |
| C=C(P)[SiH2]/C(O)=C\F | 11.4 ± 0.6 |
| C=C(P)/[SiH]=C(/O)CF | 27.2 ± 0.6 |
| C=C([PH-])[SiH2]C(=[OH+])CF | 42.7 ± 2.1 |

| isomer | energy |
|---|---|
| C/C=C(\N)C=C(C)C | 0.0 |
| C=CC(N)C=C(C)C | 9.3 ± 0.6 |
| C=C(C)[C@H]1[C@@H](C)[C@@H]1N | 13.5 ± 0.6 |
| C=C(C)[C-]1[C@@H](C)[C@@H]1[NH3+] | 77.5 ± 0.6 |

| isomer | energy |
|---|---|
| CSSC(=O)/C=[NH+]/[S-] | 0.0 |
| CSSC(=O)C1NS1 | 4.7 ± 0.6 |
| CSSC(=O)/C=[NH+]\[S-] | 4.9 ± 0.6 |
| CSS/C(O)=C1\NS1 | 30.2 ± 0.6 |